Isomers, calculated energies in kJ/mol (gas phase, electronic energies; best shapes found; from a machine-learned potential, ±2 kJ/mol)

| isomer | energy |
|---|---|
| C[C@H]1NCC(=S)[C@@H]1C | 0 |
| C[C@H]1C(=S)CN[C@H]1C | 6 |
| C=CC(C)/C(S)=C\N | 63 |
| C=CC(C)C(=S)CN | 71 |
| C=C[C@H](C)[C@@]1(S)CN1 | 126 |

---

| isomer | energy |
|---|---|
| CC1=CC=C(Br)CC(C)O1 | 0 |
| C/C=C/C(Br)=C\CC(C)=O | 17 |
| C/C=C\C(Br)=C/CC(C)=O | 24 |
| C/C=C/C(Br)=C\C=C(\C)O | 36 |
| C[C@H]1C=C(Br)C=C[C@@H](C)O1 | 40 |
| CC(=O)/C=C\[C@]1(Br)C[C@H]1C | 66 |
| C[C@H]1C=C[C@@]2(Br)C[C@H](C2)O1 | 76 |
| C=CO/C(C)=C\CC(=C)Br | 116 |

---

| isomer | energy |
|---|---|
| C[C@H]1CN[C@H](C)C1=S | 0 |
| C/C=C1\SNCC1C | 31 |
| C=CC(=S)C(C)CN | 58 |
| C/C=C1/SC1(C)CN | 71 |
| C=C/C(S)=C(/C)CN | 73 |

---

| isomer | energy |
|---|---|
| BCCC(C)(Cl)CC | 0 |
| BCC(Cl)(CC)CC | 1 |
| B[C@H](C)[C@](C)(Cl)CC | 5 |

---

| isomer | energy |
|---|---|
| NC(O)C(=O)Br | 0 |
| N=CC(O)(O)Br | 25 |
| N[C@H]1O[C@@]1(O)Br | 93 |

---

| isomer | energy |
|---|---|
| C=CC(=O)C(C)(C)[SiH2]F | 0 |
| CC(C)=C1O[SiH2]CC1F | 55 |
| CC1(C)[SiH2]CC(F)C1=O | 131 |
| CC(C)=[SiH]CC(F)C=O | 290 |

---

| isomer | energy |
|---|---|
| CC1=CC(F)(Cl)CO1 | 0 |
| CC1(Cl)C=C(F)CO1 | 22 |
| C=C(F)C(Cl)C(C)=O | 24 |
| C=C(Cl)/C=C(/F)CO | 84 |
| C[C@]12OC[C@@]1(F)[C@H]2Cl | 176 |

---

| isomer | energy |
|---|---|
| C=C=C1C/C1=C/Cl | 0 |
| C#CC1=C(CCl)C1 | 20 |
| C=C1C2=C(C2)C1Cl | 161 |

---

| isomer | energy |
|---|---|
| C[C@H]1NC=C[C@H](C)N1 | 0 |
| C/C=N\C(C)/C=C\N | 55 |
| C=C/C=C\NC(C)N | 56 |
| C=CNC(C)CC=N | 58 |
| C=CN/C=C\C(C)N | 59 |

---

| isomer | energy |
|---|---|
| C=C1CC(=[NH2+])N([B-](F)(F)F)C1 | 0 |
| C=C(C)CN(C#[NH+])[B-](F)(F)F | 157 |
| C=C(C)C[NH+](C#N)[B-](F)(F)F | 160 |
| CC1(CF)CN(B(F)F)C1=N | 202 |